Isomers by computed energy, eV (electronic energies, gas phase; best shapes found; from a machine-learned potential, ±0.03 eV)

| isomer | energy |
|---|---|
| C=C(O)C1=[N+]([O-])COC=C1 | 0.00 |
| C=C=C(C(C)=O)N(O)C=O | 0.23 |
| CC(=O)C1=C=COCN1O | 1.74 |
| C=[N+](O)C(=C=C[O-])C(C)=O | 1.76 |